Lowest calculated barriers found (electronic energies, gas phase; products apart; closed-shell steps only; machine-learned potential)

**NC1(F)COC=CCN1[SiH3]**
- F.N=C1COC=CCN1[SiH3]: barrier 35.1 ± 0.7 kcal/mol, ΔE 7.0 ± 0.7 kcal/mol
- F[SiH3].N=C1COC=CCN1: barrier 56.5 ± 0.7 kcal/mol, ΔE -9.6 ± 0.7 kcal/mol
- F[C@@]12COC[C@@H](CN1[SiH3])N2: barrier 69.5 ± 0.7 kcal/mol, ΔE -6.2 ± 0.7 kcal/mol
- NC1(F)[CH-]OC=CC[NH+]1[SiH3]: barrier 73.0 ± 0.7 kcal/mol, ΔE 71.7 ± 0.7 kcal/mol
- F[C@@]12CO[C@@H](CCN1[SiH3])N2: barrier 73.1 ± 0.7 kcal/mol, ΔE -9.2 ± 0.7 kcal/mol
- N[C@@]1(F)C[C@@H](C=O)CN1[SiH3]: barrier 74.6 ± 0.8 kcal/mol, ΔE -19.7 ± 0.7 kcal/mol
- CO/C=C\CN([SiH3])C(=N)F: barrier 86.4 ± 0.8 kcal/mol, ΔE 6.5 ± 0.7 kcal/mol

* * *

**CCC[C@@](C)(CN)[C@H](C)CO**
- C=C(C)C(C)(CN)CCC.O: barrier 72.2 ± 0.8 kcal/mol, ΔE 9.0 ± 0.8 kcal/mol
- CCC/C(C)=C(/C)CO.CN: barrier 85.5 ± 2.2 kcal/mol, ΔE 22.9 ± 0.8 kcal/mol
- C=O.CCCC(C)(CC)CN: barrier 98.5 ± 0.8 kcal/mol, ΔE 19.4 ± 0.8 kcal/mol

* * *

**CC1=C(P)NC(O)O1**
- C/C(OC=O)=C(/N)P: barrier 37.2 ± 0.6 kcal/mol, ΔE -3.2 ± 0.6 kcal/mol
- Cc1ocnc1P.O: barrier 43.8 ± 0.6 kcal/mol, ΔE -5.9 ± 0.6 kcal/mol
- C/C(O)=C(\P)NC=O: barrier 46.6 ± 0.6 kcal/mol, ΔE -12.0 ± 0.6 kcal/mol
- CC(=O)C(P)NC=O: barrier 46.7 ± 0.6 kcal/mol, ΔE -16.6 ± 0.6 kcal/mol
- CC(OC=O)C(=N)P: barrier 49.8 ± 0.6 kcal/mol, ΔE -3.9 ± 0.6 kcal/mol
- CC(=O)C(P)/N=C/O: barrier 70.7 ± 0.6 kcal/mol, ΔE -4.6 ± 0.6 kcal/mol